Computed reactions, easiest found (electronic energies, gas phase; relative to the pair in contact; products in contact; ±0.6 kcal/mol)

COCC(C)Cl.[Br-]
  COCC(C)Br.[Cl-]   ΔE 10.5 kcal/mol; barrier 27.9 kcal/mol
  Br.C/C=C/OC.[Cl-]   ΔE 30.5 kcal/mol; barrier 38.0 kcal/mol
  CBr.CC(Cl)C[O-]   ΔE 46.4 kcal/mol; barrier 82.5 kcal/mol


N#CCCCCl.[CH2-]C#N
  N#CCCCCC#N.[Cl-]   ΔE -53.5 kcal/mol; barrier 10.8 kcal/mol
  CC#N.N#C[CH-]CCCl   ΔE 2.6 kcal/mol; barrier 11.7 kcal/mol
  C=CCC#N.CC#N.[Cl-]   ΔE -33.3 kcal/mol; barrier 18.1 kcal/mol
  CC#N.N#CCC[CH-]Cl   ΔE 15.9 kcal/mol; barrier 22.1 kcal/mol
  N#CCCCCCl.[C-]#N   ΔE -14.5 kcal/mol; barrier 43.9 kcal/mol
  N#CC/N=[C-]\CCCCl   ΔE 30.0 kcal/mol; barrier 48.9 kcal/mol


C#CCCCCl.C=C[O-]
  C#CCCCOC=C.[Cl-]   ΔE -23.7 kcal/mol; barrier 14.9 kcal/mol
  C#CCC=C.C=CO.[Cl-]   ΔE -8.4 kcal/mol; barrier 19.4 kcal/mol
  [CH-]=C(CCCCl)OC=C   ΔE 20.3 kcal/mol; barrier 21.6 kcal/mol
  CC=O.[CH-]=C=CCCCl   ΔE 13.2 kcal/mol; barrier 26.3 kcal/mol